Computed reactions, easiest found (gas phase, no zero-point energy; products apart; closed-shell steps only)

# N/C(S)=C(\O)CF
  C=C(O)C(N)=S.F   barrier 27.6 ± 0.5 kcal/mol; reaction energy -8.6 ± 0.5 kcal/mol
  [NH3+]/C([S-])=C(\O)CF   barrier 33.6 ± 0.5 kcal/mol; reaction energy 18.1 ± 0.5 kcal/mol
  C=C([O-])C(=[NH2+])S.F   barrier 34.7 ± 0.5 kcal/mol; reaction energy 21.7 ± 0.5 kcal/mol
  NC(=S)C(O)CF   barrier 44.3 ± 0.5 kcal/mol; reaction energy -15.9 ± 0.5 kcal/mol
  NC(=S)/C(O)=C\F.[H][H]   barrier 58.2 ± 0.5 kcal/mol; reaction energy 18.2 ± 0.5 kcal/mol

# C=C(O)C#CCC1CO1
  C=C=C(CC=O)C(=C)O   barrier 55.3 ± 0.4 kcal/mol; reaction energy -23.8 ± 0.4 kcal/mol
  C=C(O)C#C/C=C/CO   barrier 58.8 ± 0.4 kcal/mol; reaction energy -12.9 ± 0.4 kcal/mol
  C=C(O)C#C/C=C\CO   barrier 59.2 ± 0.4 kcal/mol; reaction energy -12.5 ± 0.4 kcal/mol
  C=C(O)C#CCCC=O   barrier 62.9 ± 2.0 kcal/mol; reaction energy -22.8 ± 0.4 kcal/mol
  C=C1O/C1=C/CC1CO1   barrier 71.5 ± 0.4 kcal/mol; reaction energy 18.6 ± 0.4 kcal/mol
  C=C=C=C=CC1CO1.O   barrier 77.9 ± 0.4 kcal/mol; reaction energy 32.1 ± 0.5 kcal/mol